Computed activation energies (gas phase, no zero-point energy; relative to separate molecules; closed-shell steps only)

From C=NN[C@H]1C[C@H](CC)S1

| product | barrier (kJ/mol) |
|---|---|
| C=N/N=C/CC(S)CC | 144 ± 3 |
| C=CCC.C=NNC=S | 241 ± 3 |
| CC[C@H]1C[C@H](/N=N/C)S1 | 285 ± 3 |

* * *

From C/C=C(\Br)C(=O)Cl

| product | barrier (kJ/mol) |
|---|---|
| CC(Cl)C(Br)=C=O | 190 ± 2 |
| C=CC(Br)=C=O.Cl | 249 ± 2 |
| CC1=C(Br)C1=O.Cl | 252 ± 2 |
| C/C=C(/Cl)C(=O)Br | 284 ± 2 |
| C=C/C(Br)=C(\O)Cl | 307 ± 2 |

* * *

From C/N=C1\CCCN=C1C

| product | barrier (kJ/mol) |
|---|---|
| CNC1=C(C)N=CCC1 | 286 ± 3 |
| C=C.C=NC(C)=C=NC | 327 ± 3 |
| C=NC1=C(C)NCCC1 | 390 ± 3 |
| C=C/C(=N\C)C(C)N=C | 400 ± 3 |
| C=NC(=C)/C(C)=N\CC | 423 ± 3 |

* * *

From CC(C)=C(O)[C@]1(N)O[C@]1(C)S

| product | barrier (kJ/mol) |
|---|---|
| CC(=S)C(N)(O)C(O)=C(C)C | 167 ± 3 |
| C=C(S)C(N)(O)C(O)=C(C)C | 192 ± 3 |
| CC1(S)OC(N)=C(O)C1(C)C | 235 ± 9 |

* * *

From C/N=C(\N)Br.N/C(=C/O)CO

| product | barrier (kJ/mol) |
|---|---|
| CNC(=[NH2+])C(N)(C=O)CO.[Br-] | 57 ± 3 |
| CNC(=[NH2+])C(O)C(=N)CO.[Br-] | 98 ± 3 |

* * *

From CC1=C(F)NC1.CNC(F)N=O

| product | barrier (kJ/mol) |
|---|---|
| C=C1CN[C@]1(F)ON[C@H](F)NC | 79 ± 4 |
| CN[C@H](F)NO[C@]1(F)NC=C1C | 111 ± 4 |

* * *

From C1[C-]2[S+]3NC123.ClC1CP1

| product | barrier (kJ/mol) |
|---|---|
| S=C1C[C@]12NPC[C@@H]2Cl | 140 ± 9 |

* * *

From BrCC1=NC1.O=C(Cl)C1CO1

| product | barrier (kJ/mol) |
|---|---|
| O[C@](Cl)([C@@H]1CO1)N1C/C1=C\Br | 121 ± 3 |
| O[C@](Cl)([C@@H]1CO1)N1C=C1CBr | 156 ± 3 |
| Cl[C@H](O[C@@]1(CBr)C=N1)[C@H]1CO1 | 174 ± 3 |
| O[C@](Cl)([C@H]1CO1)[C@@]1(CBr)C=N1 | 209 ± 3 |